Computed reactions, easiest found (gas phase, electronic energies; reactants and products apart; closed-shell steps only)

# CC1=NC(C)(C)N(O)C=N1
* CC(C)=N/C(C)=N\C=N\O, barrier 94 ± 3 kJ/mol, ΔE = +42 ± 3 kJ/mol  (ring opening)
* CC1=NC(C)N(O)C(C)=N1, barrier 259 ± 3 kJ/mol, ΔE = -9 ± 3 kJ/mol  ([1,5] shift of a group)
* CC1=NC(C)(C)N2OC2N1, barrier 290 ± 3 kJ/mol, ΔE = +30 ± 3 kJ/mol
* CC(C)=N/C(C)=N\C#N.O, barrier 324 ± 3 kJ/mol, ΔE = -89 ± 3 kJ/mol  (loss of water)
* CC1=NC(C)(C)[N+](=O)C[N-]1, barrier 374 ± 9 kJ/mol, ΔE = +165 ± 9 kJ/mol  ([1,3] hydrogen shift)
# C/C=C(/C)OCl.O=C1BNCO1
* CC(=O)C(C)OC1=[O+]CN[BH-]1Cl, barrier 25 ± 9 kJ/mol, ΔE = -217 ± 4 kJ/mol
* C=C[C@](C)(OCl)O[C@@H]1BNCO1, barrier 208 ± 4 kJ/mol, ΔE = +31 ± 4 kJ/mol  (addition)
# C[C@]1(NN)OPO[C@@H]1S
* CC(C=S)(NN)OPO, barrier 172 ± 3 kJ/mol, ΔE = +44 ± 3 kJ/mol